Computed reactions, easiest found (electronic energies, gas phase; products apart)

reaction, barrier, reaction energy (kJ/mol)
O=C(Br)[C@@H]1C(=O)[C@H]1O -> O=C/C(O)=C\C(=O)Br | 20 ± 2 | -142 ± 2
O=C(Br)[C@@H]1C(=O)[C@H]1O -> O=C(Br)/C=C/O.[C-]#[O+] | 60 ± 2 | -129 ± 2
CC1C[BH-]1[O+]1CC1C=C=N -> C[C@@H]1CBOC[C@H]1C=C=N | 59 ± 9 | -371 ± 3
CC1C[BH-]1[O+]1CC1C=C=N -> C[C@@H]1BOC[C@H](C=C=N)C1 | 62 ± 9 | -360 ± 3